Calculated relative energies of isomers, kcal/mol (electronic energies, gas phase; best shapes found; ±0.6 kcal/mol)

| isomer | energy |
|---|---|
| C[C@@H]1C[C@H](C#N)C1=S | 0 |
| C[C@@]1(C=S)C[C@@H]1C#N | 3 |
| CC1=CSN=C=CC1 | 31 |